Computed reactions and their energies (gas phase, electronic energies; closed-shell steps only; ±0.5 kcal/mol)

Start: Fc1ncccn1

| product | reaction energy (kcal/mol) | kind |
|---|---|---|
| Fc1ncc[c-][nH+]1 | 45.4 | [1,2] hydrogen shift |
| FC1C=CN=C=N1 | 63.9 | [1,5] shift of a group |
| [C-]#[N+]/C(F)=N\C=C | 55.3 |  |
| FC1=NC=C=CN1 | 63.2 |  |